Calculated reactions (gas phase, electronic energies; machine-learned potential, ±0.8 kcal/mol)

CC/C=C(\S)O/C(S)=C(\C)Cl

| product | barrier (kcal/mol) |
|---|---|
| CC(Cl)C(=O)S.CCC=C=S | 25.1 |
| CC(Cl)=C=S.CCCC(=O)S | 28.7 |
| CC(Cl)=C=S.CC/C=C(/O)S | 42.0 |
| C/C(Cl)=C(\O)S.CCC=C=S | 42.2 |
| CCCC(=S)O/C(S)=C(\C)Cl | 48.9 |
| CC(Cl)C(=O)S.CCC#CS | 50.2 |
| C.C=CC(=S)O/C(S)=C(\C)Cl | 61.3 |